Calculated reactions, lowest barriers found (gas phase, electronic energies; relative to separate molecules; products apart, ions in contact; closed-shell steps only; machine-learned potential)

reaction, barrier, reaction energy (kcal/mol)
FC#C/N=C1/CN1 >> FC=C=NC1=NC1  36 ± 1  -16 ± 1
FC#C/N=C1/CN1 >> C=C1N=C=C(F)N1  42 ± 1  -26 ± 2
FC#C/N=C1/CN1 >> CN=C=NC#CF  49 ± 1  -22 ± 1
C#Cc1nc(O)co1.C/C=C1/SC1F >> C=C[C@]1(/C=C/c2nc(O)co2)S[C@@H]1F  29 ± 1  -50 ± 1
C#Cc1nc(O)co1.C/C=C1/SC1F >> C=C[C@]1(C(=C)c2nc(O)co2)S[C@H]1F  34 ± 1  -49 ± 1
C=C(C)OC/C(C)=N/C >> C=C(C)N(C)CC(C)=O  44 ± 1  -10 ± 1
C=C(C)OC/C(C)=N/C >> C=C1COC(C)CN1C  66 ± 1  -8 ± 1
C=C(C)OC/C(C)=N/C >> CNC1(C)C=C(C)OC1  72 ± 1  -11 ± 1
C=C(C)OC/C(C)=N/C >> CC1=COC(C)CN1C  74 ± 1  -10 ± 1
C=C(C)OC/C(C)=N/C >> C/N=C1/COC(C)(C)C1  80 ± 1  -16 ± 1
C=C(C)OC/C(C)=N/C >> C#CC.C/N=C(\C)CO  84 ± 1  +30 ± 1
C=C(CN)C(N)CCl >> N[C@H](CCl)[C@H]1C[C@H]1N  69 ± 1  +5 ± 1
C=C(CN)C(N)CCl >> C=C(/C=C\Cl)CN.N  71 ± 1  +17 ± 1
C=C(CN)C(N)CCl >> C[C@]1(CN)N[C@@H]1CCl  74 ± 1  +6 ± 1
C=C(CN)C(N)CCl >> C=C(C=N)C(C)N.Cl  76 ± 1  +9 ± 1
C=C(CN)C(N)CCl >> C[C@]1(CN)N[C@H]1CCl  77 ± 1  +7 ± 1
C=C(CN)C(N)CCl >> C=CCN.N=CCCl  97 ± 2  +24 ± 1
C=C(CN)C(N)CCl >> C=C(C=N)CN.CCl  104 ± 1  +17 ± 1
C=C(CN)C(N)CCl >> C=CC(N)CCl.C=N  108 ± 1  +24 ± 1
C/N=C1\C=C(Cl)CC1(N)Br >> C/N=C1\C=C(Cl)CC1=[NH2+].[Br-]  20 ± 1  +7 ± 1
C/N=C1\C=C(Cl)CC1(N)Br >> C=[NH+]C1=C(N)CC(Cl)=C1.[Br-]  35 ± 1  +3 ± 1
C/N=C1\C=C(Cl)CC1(N)Br >> C=NC1=C[C@H](Cl)C[C@]1(N)Br  92 ± 1  +5 ± 1
C/N=C1\C=C(Cl)CC1(N)Br >> CNC1=CC(Cl)=CC1(N)Br  92 ± 1  +5 ± 1
O=C1CON1C(O)F >> O=CF.OC1=NOC1  27 ± 1  +18 ± 1
O=C1CON1C(O)F >> O=CF.[O-]C1=N[OH+]C1  36 ± 1  +43 ± 1
O=C1CON1C(O)F >> F.O=CN1OCC1=O  38 ± 1  +6 ± 1
O=C1CON1C(O)F >> O=C(O)CO/N=C/F  51 ± 1  -11 ± 1
O=C1CON1C(O)F >> OC1=CON1C(O)F  90 ± 1  +25 ± 1